Addition: 6 computed examples (electronic energies, gas phase; relative to separate molecules; closed-shell steps only; machine-learned potential)

barrier, reaction energy in kJ/mol
C#[N+][O-].C=C(C)C(C)=C=O>>[C-]#[N+]OC(=O)C(C)=C(C)C  122 ± 3  -72 ± 3
COCC=C=O.CS>>COC/C=C(/O)SC  128 ± 2  -63 ± 2
CCO.COC(C)=C=O>>CCOC(=O)C(C)OC  129 ± 2  -210 ± 2
O=C=CCc1ccccc1.OO>>O=C(CCc1ccccc1)OO  151 ± 2  -181 ± 2
C#N.CC=C=O>>C=CC(=O)N=C  183 ± 2  -51 ± 2
N=C/N=C\Cl.O[C@H](P)[C@@H]1CN1>>O[C@H](PNC/N=C\Cl)[C@@H]1CN1  235 ± 3  -96 ± 3